Calculated reactions, lowest barriers found (electronic energies, gas phase; machine-learned potential, ±0.5 kcal/mol)

Start: CC(=O)C[CH-]C#N
- C=C([O-])CCC#N: activation energy 23.6 kcal/mol   reaction energy -8.8 kcal/mol  ([1,4] hydrogen shift)
- C=C([O-])CC=C=N: activation energy 39.4 kcal/mol   reaction energy 25.1 kcal/mol  ([1,6] hydrogen shift)
- C/C([O-])=C/CC#N: activation energy 39.8 kcal/mol   reaction energy -10.9 kcal/mol  ([1,2] hydrogen shift)
- C/C([O-])=C\CC#N: activation energy 45.6 kcal/mol   reaction energy -4.8 kcal/mol  ([1,2] hydrogen shift)
- C[C@]1(O)[CH-][C@@H]1C#N: activation energy 55.0 kcal/mol   reaction energy 35.3 kcal/mol
- CC(C#N)C[C-]=O: activation energy 68.9 kcal/mol   reaction energy 21.9 kcal/mol  ([1,3] shift of a group)